Loss of hydrogen fluoride: 6 computed examples (gas phase, electronic energies; products apart; closed-shell steps only)

(barrier, reaction energy; kJ/mol)
C[C@H]1COC[C@@H](F)C1 | CC1CC=COC1.F | 288 ± 2 | 43 ± 2
CCO[C@](C)(O)[C@@](C)(F)S | C=C(S)C(C)(O)OCC.F | 273 ± 3 | 64 ± 3
O=C(COC(F)(F)F)OC(=O)CC(F)F | F.O=C(/C=C/F)OC(=O)COC(F)(F)F | 270 ± 4 | 82 ± 4
CC1=CC[C@H](N)[C@@H]1SF | CC1=CCC(N)C1=S.F | 216 ± 3 | -44 ± 3
CCOC(O)C(C)(C)F | C=C(C)C(O)OCC.F | 254 ± 3 | 78 ± 3
CSNCC(O)F | CSN/C=C/O.F | 257 ± 2 | 95 ± 2